Computed reactions, easiest found (electronic energies, gas phase; reactants and products apart; closed-shell steps only; ±0.02 eV)

CCCN(C)CC1NCO1

| product | barrier (eV) | reaction energy (eV) |
|---|---|---|
| C=O.CCCN(C)CC=N | 1.83 | 0.18 |

* * *

CCC1N=C(C)CO1

| product | barrier (eV) | reaction energy (eV) |
|---|---|---|
| CC/C=N\C(C)C=O | 2.66 | 0.59 |
| CC/C=N/C(C)C=O | 2.69 | 0.44 |
| C=C.CC1COC=N1 | 2.73 | 1.15 |
| C/C=C/N=C(/C)CO | 2.76 | 0.85 |
| CC.Cc1cocn1 | 3.34 | 0.28 |
| CC/C=N/C(C)=C\O | 3.34 | 0.40 |
| CC/C=N\C(C)=C/O | 3.37 | 0.73 |

* * *

C[C@]1(O)N[C@H]1N.OCC1NC1=S

| product | barrier (eV) | reaction energy (eV) |
|---|---|---|
| CC1(O)C(N)[NH+]1C1([S-])NC1CO | 0.33 | -0.48 |